Calculated reactions (electronic energies, gas phase; closed-shell steps only; from a machine-learned potential, ±0.3 kcal/mol)

**COC(=O)CCOO**

| product | barrier (kcal/mol) |
|---|---|
| CO.O=C1CCOO1 | 45.9 |